Calculated reactions, lowest barriers found (gas phase, electronic energies; products apart; from a machine-learned potential, ±0.5 kcal/mol)

# C=CCS(=O)(=O)O
→ C=CC.O=S(=O)=O: activation energy 39.0 kcal/mol   ΔE = 26.2 kcal/mol
→ O=S1(=O)CCCO1: activation energy 59.0 kcal/mol   ΔE = -6.4 kcal/mol
→ C=CC=S(=O)(O)O: activation energy 70.9 kcal/mol   ΔE = 46.6 kcal/mol